Calculated reactions, lowest barriers found (electronic energies, gas phase; reactants and products apart; closed-shell steps only; machine-learned potential)

reactant: C/C(Cl)=N\O.OC12NN1CS2
product: C/C(Cl)=[NH+]\[O-].OC1=NN1CS
reaction energy: 17.4 ± 0.8 kcal/mol
barrier: 25.5 ± 0.8 kcal/mol


reactant: CC(=O)C1(Br)CCC1
product: Br.CC(=O)C1=CCC1
reaction energy: 22.3 ± 0.6 kcal/mol
barrier: 56.4 ± 0.6 kcal/mol

reactant: CC(=O)C1(Br)CCC1
product: CC(=O)[C@H]1CC[C@H]1Br
reaction energy: -0.4 ± 0.6 kcal/mol
barrier: 68.4 ± 0.6 kcal/mol

reactant: CC(=O)C1(Br)CCC1
product: CC1(C(=O)Br)CCC1
reaction energy: -5.9 ± 0.6 kcal/mol
barrier: 69.4 ± 0.6 kcal/mol

reactant: CC(=O)C1(Br)CCC1
product: C=C(O)C1(Br)CCC1
reaction energy: 11.4 ± 0.6 kcal/mol
barrier: 70.4 ± 0.6 kcal/mol

reactant: CC(=O)C1(Br)CCC1
product: C=CC(C)(Br)C(C)=O
reaction energy: -2.7 ± 0.6 kcal/mol
barrier: 83.5 ± 2.1 kcal/mol


reactant: C/C(C#CCN)=N/C1(Br)CC1
product: CC(=C=C(Br)CN)N=C1CC1
reaction energy: 9.1 ± 0.8 kcal/mol
barrier: 36.9 ± 0.8 kcal/mol


reactant: C/C=C1\SC(=O)C[C@H](C)[C@H]1F
product: C/C=C1/C=C(C)CC(=O)S1.F
reaction energy: 7.5 ± 0.8 kcal/mol
barrier: 60.6 ± 0.8 kcal/mol

reactant: C/C=C1\SC(=O)C[C@H](C)[C@H]1F
product: C/C=C(\S)[C@H](F)[C@@H](C)C=C=O
reaction energy: 30.5 ± 0.8 kcal/mol
barrier: 65.0 ± 0.8 kcal/mol

reactant: C/C=C1\SC(=O)C[C@H](C)[C@H]1F
product: CCC(=S)[C@H](F)[C@@H](C)C=C=O
reaction energy: 28.2 ± 0.8 kcal/mol
barrier: 66.1 ± 0.8 kcal/mol

reactant: C/C=C1\SC(=O)C[C@H](C)[C@H]1F
product: C=CC1=CC(C)CC(=O)S1.F
reaction energy: 11.3 ± 0.8 kcal/mol
barrier: 68.3 ± 0.8 kcal/mol

reactant: C/C=C1\SC(=O)C[C@H](C)[C@H]1F
product: C=CC(=S)[C@H](F)[C@@H](C)CC=O
reaction energy: 30.0 ± 0.8 kcal/mol
barrier: 68.9 ± 0.8 kcal/mol

reactant: C/C=C1\SC(=O)C[C@H](C)[C@H]1F
product: C/C=C1\SC(O)=C[C@H](C)[C@H]1F
reaction energy: 16.5 ± 0.8 kcal/mol
barrier: 69.5 ± 0.8 kcal/mol